Reactions found by calculation (gas phase, electronic energies; reactants and products apart; closed-shell steps only; ±0.8 kcal/mol)

C[C@@H]1[C@H](N)C[NH:1]1.[F:2][N:3]1[CH2:4][CH2:5][O:6]1>>CC1C(N)C[NH+:1]1[CH-:5]/[CH:4]=[N:3]\[OH:6].[FH:2]
broken F2-N3, C4-H7, C5-O6, C5-H8; formed N1-C5, F2-H8, O6-H7
barrier 84.0 kcal/mol, energy change -33.5 kcal/mol